Isomers, calculated energies in kJ/mol (electronic energies, gas phase; best shapes found)

| isomer | energy |
|---|---|
| C=CCC(=O)NC=O | 0 |
| O=C1C=CCOCN1 | 50 ± 2 |
| OC1=NCOCC=C1 | 93 ± 2 |
| C=NC(=O)/C=C\CO | 131 ± 2 |
| [O-]C1=CCCOC=[NH+]1 | 177 ± 2 |
| [O-]C1=CC=COC[NH2+]1 | 197 ± 2 |
| OC1=C=CCOCN1 | 248 ± 2 |

| isomer | energy |
|---|---|
| C=C[Si](O)(CC)CN | 0 |
| CC[C@@H](C)[Si@]1([O-])C[NH2+]1 | 62 ± 2 |
| CCC(C)[Si](=O)CN | 75 ± 2 |
| C[C@@H]1[C@@H](C)[Si]1(O)CN | 84 ± 2 |
| CCC(C)/[Si](O)=C/N | 127 ± 2 |

| isomer | energy |
|---|---|
| C/C=C(/CC)C(=C=O)CF | 0 |
| CCC(=O)C(C)C#CCF | 48 ± 3 |
| C/C=C(/CC)OC#CCF | 170 ± 3 |

| isomer | energy |
|---|---|
| CC1=C([S-])N=[NH+]C1F | 0 |
| C[C@@]12SC1=NN[C@@H]2F | 25 ± 9 |
| CC1=[S+][C-]=NNC1F | 63 ± 9 |

| isomer | energy |
|---|---|
| C/C=C/C(O)(F)CC(O)=C=O | 0 |
| C/C=C\C(O)(F)CC(O)=C=O | 13 ± 3 |
| CCC(O)/C(F)=C/C(O)=C=O | 42 ± 3 |
| CC[C@@H]1O[C@@]1(F)CC(O)=C=O | 56 ± 3 |

| isomer | energy |
|---|---|
| CSC(C)(C)N(C)C | 0 |
| CN(C)SC(C)(C)C | 2 ± 2 |
| CC(C)([S-])[N+](C)(C)C | 88 ± 2 |
| [CH2-][SH+]C(C)(C)N(C)C | 230 ± 2 |

| isomer | energy |
|---|---|
| N/C=C/C=C(\Br)CCBr | 0 |
| C=C/C(Br)=C\C(Br)CN | 38 ± 3 |
| NC/C=C/C(Br)=C\CBr | 39 ± 3 |
| NCC/C=C(Br)\C=C\Br | 46 ± 3 |
| NC[C@@H]1C=C(Br)[C@@H]1CBr | 74 ± 3 |
| BrC/C=C(/Br)CC1CN1 | 88 ± 3 |

| isomer | energy |
|---|---|
| COC(=O)SC(=O)CN | 0 |
| COC1(S)NCC(=O)O1 | 22 ± 3 |
| COC(=S)OC(=O)CN | 31 ± 3 |

| isomer | energy |
|---|---|
| FC1(Cl)CC=C=CC1 | 0 |
| F[C@@H]1CC=C=C[C@@H]1Cl | 14 ± 2 |
| F[C@@H]1CC=C2C[C@@]21Cl | 42 ± 2 |
| F[C@@H](Cl)[C@H]1C=C=CC1 | 115 ± 9 |

| isomer | energy |
|---|---|
| N=C(CNN)C(=O)O | 0 |
| O=C1NNCC1NO | 135 ± 2 |
| NNC/C(C=O)=N\O | 205 ± 2 |
| NNCC(=C=O)NO | 286 ± 2 |
| NNCC1=C(O)N1O | 446 ± 2 |